Loss of hydrogen fluoride, calculated reaction energy (gas phase, electronic energies; products apart; closed-shell steps only; ±0.6 kcal/mol)

(reaction energy; kcal/mol)
C=C[C@@H]1C[C@H](F)C1=C=S | C=CC1C=CC1=C=S.F | 16.4
CC[C@@](O)(F)[C@@H](N)O | CC/C(O)=C(\N)O.F | 22.8
CC(O)C1=C(F)CCC1 | CC(=O)C1C=CCC1.F | -0.2
CC(O)C1=C(F)CCC1 | CC(O)C1=C=CCC1.F | 73.1
CC1(F)CCOC1=O | C=C1CCOC1=O.F | 13.7
C/C(N)=C(/O)C(C)F | C=C(N)/C(O)=C/C.F | 12.2
CO/C(N)=C\NP(C)F | CO/C(N)=C\N=P\C.F | 41.0
CC(F)(S)C#C/C=C\O | C=C(S)C#C/C=C\O.F | 10.6
C/C(N)=C(/O)C(C)F | C/C=C(\[O-])C(C)=[NH2+].F | 21.3
CC[C@@](F)(Cl)[C@@H](C)CF | C/C=C(\Cl)C(C)CF.F | 14.6
[OH+]=CO[B-](F)(F)F | F.O=C(O)B(F)F | 47.1
CC[C@@](O)(F)[C@@H](N)O | CCC(=O)C(N)O.F | 11.2
CC1=C(N)CC(F)CC1 | CC1=C(N)C=CCC1.F | 14.2
CCOCC(F)[SiH2]C | CCOC/C=[SiH]/C.F | 27.7
C=CC(N)(F)ON | C=CC(=N)ON.F | 8.0
C[C@@](N)(F)[C@@H]1CS1 | CC(=N)C1CS1.F | 15.3
CCC(C)(F)NCOC | C=C(CC)NCOC.F | 18.6
CC(C)(N)C(C)(F)/C=C\N | C/C(=C/C=N)C(C)(C)N.F | 16.9
CC(F)(S)C#C/C=C\O | CC(=S)C#C/C=C\O.F | 3.8
NC(C#CCl)(NF)SO | F.NC(NC#CCl)=S=O | -40.6